Calculated reactions and barriers (electronic energies, gas phase; reactants and products apart; closed-shell steps only; from a machine-learned potential)

reactant: N=[CH:1]C#[CH:2].[CH2:3]=[PH:4]
product: N=[C:1]=C=[CH:2][PH:4][CH3:3]
bonds: broken C1–H5; formed C2–P4, H5–C3
barrier: 73 ± 2 kJ/mol
reaction energy: -114 ± 2 kJ/mol

reactant: C(C=[NH:1])#[CH:2].[CH2:3]=[PH:4]
product: C1=C[NH:1][PH:4][CH2:3][CH:2]=1
bonds: formed N1–P4, C2–C3
barrier: 77 ± 2 kJ/mol
reaction energy: -137 ± 2 kJ/mol

reactant: N=[CH:1]C#[CH:2].[CH2:3]=[PH:4]
product: N=[C:1]=C=[CH:2][CH2:3][PH2:4]
bonds: broken C1–H5; formed C2–C3, H5–P4
barrier: 91 ± 2 kJ/mol
reaction energy: -94 ± 2 kJ/mol

reactant: C#CC=[NH:1].[CH2:2]=[PH:3]
product: C#C/C=[N:1]/[PH:3][CH3:2]
bonds: broken N1–H4; formed N1–P3, H4–C2
barrier: 123 ± 2 kJ/mol
reaction energy: -132 ± 2 kJ/mol

---

reactant: C(=[NH:1])[CH:2]1CCC1.[CH2:3]=[PH:4]
product: C([NH:1][PH:4][CH3:3])=[C:2]1CCC1
bonds: broken C2–H5; formed N1–P4, H5–C3
barrier: 65 ± 2 kJ/mol
reaction energy: -128 ± 2 kJ/mol

---

reactant: N=CC[NH2:1].[CH2:2]=[PH:3]
product: N=CC[NH:1][PH:3][CH3:2]
bonds: broken N1–H4; formed N1–P3, H4–C2
barrier: 112 ± 2 kJ/mol
reaction energy: -134 ± 2 kJ/mol

reactant: NCC=[NH:1].[CH2:2]=[PH:3]
product: NC/C=[N:1]\[PH:3][CH3:2]
bonds: broken N1–H4; formed N1–P3, H4–C2
barrier: 116 ± 2 kJ/mol
reaction energy: -125 ± 2 kJ/mol

reactant: C=[PH:3].NC[CH:1]=[NH:2]
product: C=[P:3][NH:2][CH2:1]CN
bonds: broken P3–H4; formed C1–H4, N2–P3
barrier: 125 ± 2 kJ/mol
reaction energy: -130 ± 2 kJ/mol

---

reactant: CO[CH:1]=[NH:2].[PH3:3]
product: CO[CH:1]([NH2:2])[PH2:3]
bonds: broken P3–H4; formed C1–P3, N2–H4
barrier: 192 ± 2 kJ/mol
reaction energy: -30 ± 2 kJ/mol

reactant: C[O:2][CH:1]=N.[PH3:3]
product: C[OH:2].N=[CH:1][PH2:3]
bonds: broken C1–O2, P3–H4; formed C1–P3, O2–H4
barrier: 294 ± 2 kJ/mol
reaction energy: 36 ± 2 kJ/mol

reactant: CO[CH:1]=[NH:2].[PH3:3]
product: CO[CH2:1][NH:2][PH2:3]
bonds: broken P3–H4; formed C1–H4, N2–P3
barrier: 294 ± 8 kJ/mol
reaction energy: -46 ± 1 kJ/mol

---

reactant: Cl[CH:1]=[NH:2].[PH3:3]
product: Cl[CH:1]([NH2:2])[PH2:3]
bonds: broken P3–H4; formed C1–P3, N2–H4
barrier: 188 ± 8 kJ/mol
reaction energy: -79 ± 1 kJ/mol

reactant: Cl[CH:1]=[NH:2].[PH3:3]
product: Cl[CH2:1][NH:2][PH2:3]
bonds: broken P3–H4; formed C1–H4, N2–P3
barrier: 248 ± 1 kJ/mol
reaction energy: -94 ± 1 kJ/mol

---

reactant: Br[CH:1]=[NH:2].[PH3:3]
product: Br[CH:1]([NH2:2])[PH2:3]
bonds: broken P3–H4; formed C1–P3, N2–H4
barrier: 188 ± 8 kJ/mol
reaction energy: -82 ± 1 kJ/mol

reactant: Br[CH:1]=[NH:2].[PH3:3]
product: Br[CH2:1][NH:2][PH2:3]
bonds: broken P3–H4; formed C1–H4, N2–P3
barrier: 245 ± 1 kJ/mol
reaction energy: -100 ± 1 kJ/mol

reactant: BrC=[NH:1].[PH3:2]
product: Br/C=[N:1]\[PH2:2].[H:3][H:4]
bonds: broken N1–H3, P2–H4; formed N1–P2, H3–H4
barrier: 307 ± 1 kJ/mol
reaction energy: 35 ± 1 kJ/mol

---

reactant: C=C[CH:1]=[NH:2].[PH3:3]
product: C=C[CH:1]([NH2:2])[PH2:3]
bonds: broken P3–H4; formed C1–P3, N2–H4
barrier: 138 ± 9 kJ/mol
reaction energy: -63 ± 1 kJ/mol

reactant: N=C[CH:1]=[CH2:2].[PH3:3]
product: N=C[CH2:1][CH2:2][PH2:3]
bonds: broken P3–H4; formed C1–H4, C2–P3
barrier: 206 ± 2 kJ/mol
reaction energy: -95 ± 1 kJ/mol

reactant: C=C[CH:1]=[NH:2].[PH3:3]
product: C=C[CH2:1][NH:2][PH2:3]
bonds: broken P3–H4; formed C1–H4, N2–P3
barrier: 244 ± 2 kJ/mol
reaction energy: -71 ± 1 kJ/mol

---

reactant: O=C(O)C[CH:1]=[NH:2].[PH3:3]
product: O=C(O)C[CH2:1][NH:2][PH2:3]
bonds: broken P3–H4; formed C1–H4, N2–P3
barrier: 241 ± 2 kJ/mol
reaction energy: -82 ± 2 kJ/mol

reactant: N=CC[C:1](O)=[O:2].[PH3:3]
product: N=CC[C:1](O)([OH:2])[PH2:3]
bonds: broken P3–H4; formed C1–P3, O2–H4
barrier: 244 ± 2 kJ/mol
reaction energy: 36 ± 2 kJ/mol

reactant: N=CC[C:1](O)=[O:2].[PH3:3]
product: N=CC[CH:1](O)[O:2][PH2:3]
bonds: broken P3–H4; formed C1–H4, O2–P3
barrier: 290 ± 2 kJ/mol
reaction energy: 3 ± 2 kJ/mol

reactant: N=CC[C:1](=O)[OH:2].[PH3:3]
product: N=CC[CH:1]=O.[OH:2][PH2:3]
bonds: broken C1–O2, P3–H4; formed C1–H4, O2–P3
barrier: 315 ± 2 kJ/mol
reaction energy: 53 ± 2 kJ/mol

---

reactant: [PH3:3].[SiH3][CH:1]=[NH:2]
product: [SiH3][CH:1]([NH2:2])[PH2:3]
bonds: broken P3–H4; formed C1–P3, N2–H4
barrier: 134 ± 1 kJ/mol
reaction energy: -95 ± 1 kJ/mol

---

reactant: CC(=O)N[CH:1]=[NH:2].[PH3:3]
product: CC(=O)N[CH:1]([NH2:2])[PH2:3]
bonds: broken P3–H4; formed C1–P3, N2–H4
barrier: 192 ± 3 kJ/mol
reaction energy: -44 ± 2 kJ/mol

---

reactant: C(C=[O:2])=[NH:1].[PH3:3]
product: C(=C/[O:2][PH2:3])/[NH2:1]
bonds: broken P3–H4; formed N1–H4, O2–P3
barrier: 130 ± 9 kJ/mol
reaction energy: -84 ± 2 kJ/mol

reactant: C(C=[O:2])=[NH:1].[PH3:3]
product: C(=C/[OH:2])/[NH:1][PH2:3]
bonds: broken P3–H4; formed N1–P3, O2–H4
barrier: 171 ± 9 kJ/mol
reaction energy: -77 ± 2 kJ/mol

reactant: [CH:1](=[NH:2])[CH:3]=[O:4].[PH3:5]
product: [C@H:1]1([NH2:2])[C@@H:3]([PH2:5])[O:4]1
bonds: broken P5–H6; formed C1–O4, N2–H6, C3–P5
barrier: 178 ± 2 kJ/mol
reaction energy: -17 ± 1 kJ/mol

reactant: N=C[CH:1]=[O:2].[PH3:3]
product: N=C[CH:1]([OH:2])[PH2:3]
bonds: broken P3–H4; formed C1–P3, O2–H4
barrier: 190 ± 2 kJ/mol
reaction energy: -71 ± 1 kJ/mol

reactant: O=C[CH:1]=[NH:2].[PH3:3]
product: O=C[CH2:1][NH:2][PH2:3]
bonds: broken P3–H4; formed C1–H4, N2–P3
barrier: 226 ± 1 kJ/mol
reaction energy: -99 ± 2 kJ/mol

---

reactant: CC#C[CH:1]=[NH:2].[PH3:3]
product: CC#C[CH:1]([NH2:2])[PH2:3]
bonds: broken P3–H4; formed C1–P3, N2–H4
barrier: 137 ± 9 kJ/mol
reaction energy: -69 ± 2 kJ/mol

reactant: C[C:2]#[C:1]C=N.[PH3:3]
product: C/[C:2](=[CH:1]\C=N)[PH2:3]
bonds: broken P3–H4; formed C1–H4, C2–P3
barrier: 216 ± 2 kJ/mol
reaction energy: -154 ± 2 kJ/mol